Calculated reactions (gas phase, electronic energies; products apart; from a machine-learned potential, ±0.03 eV)

CN[CH:1]1C(C(C)=N)=[C:2]1O>>CN/[CH:1]=C(/C(C)=N)[C:2]O
broken C1–C2
activation energy 1.05 eV; ΔE -0.38 eV

CC(=N)C1=C([OH:2])C1[NH:1]C>>CC(=N)C1=C([O-:2])C1[NH2+:1]C
broken O2–H3; formed N1–H3
activation energy 1.26 eV; ΔE 0.15 eV

CC(=N)[C:4]1=C(O)[CH:3]1[NH:2][CH3:1]>>CC(=N)[CH:4]1C(O)=[CH:3]1.[CH2:1]=[NH:2]
broken C1–H5, N2–C3; formed C4–H5
activation energy 2.46 eV; ΔE 0.92 eV

CN[CH:1]1C(C(C)=N)=[C:2]1[OH:3]>>CN[CH2:1]C(C(C)=N)=[C:2]=[O:3]
broken C1–C2, O3–H4; formed C1–H4
activation energy 2.58 eV; ΔE -1.71 eV

CNC1C([OH:1])=[C:2]1C(C)=N>>CN[C@H]1C(=[O:1])[C@@H:2]1C(C)=N
broken O1–H3; formed C2–H3
activation energy 2.98 eV; ΔE -0.63 eV